Calculated start, saddle point and product (gas phase, no zero-point energy; ±0.6 kcal/mol)

CSC/C(Br)=C/C(C)F → C=C(Br)CC(C)F.C=S

Start (Å)
C -0.48 -1.58 2.02
S -1.60 -2.40 0.87
C -2.02 -1.00 -0.18
C -0.85 -0.38 -0.87
Br -0.01 -1.47 -2.17
C -0.38 0.83 -0.59
C 0.82 1.49 -1.21
C 2.09 1.20 -0.45
F 0.60 2.86 -1.19
H 0.39 -1.18 1.50
H -0.16 -2.34 2.73
H -0.99 -0.78 2.56
H -2.52 -0.23 0.41
H -2.73 -1.39 -0.91
H -0.88 1.41 0.17
H 0.92 1.19 -2.25
H 1.98 1.47 0.60
H 2.32 0.13 -0.51
H 2.92 1.75 -0.88

Saddle point (Å), 44.7 kcal/mol above the start
C -0.31 -1.59 1.49
S -1.70 -2.25 0.81
C -2.37 -0.67 -0.63
C -1.16 -0.26 -1.14
Br -0.47 -1.21 -2.62
C -0.27 0.46 -0.30
C 1.06 1.00 -0.77
C 2.02 1.27 0.36
F 0.81 2.21 -1.43
H -0.05 -0.45 0.54
H 0.63 -2.09 1.31
H -0.39 -1.02 2.41
H -2.84 -0.02 0.10
H -3.03 -1.29 -1.22
H -0.79 1.17 0.34
H 1.50 0.33 -1.51
H 1.56 1.91 1.11
H 2.31 0.33 0.83
H 2.91 1.76 -0.02

Product (Å), +24.5 kcal/mol from the start
C -0.53 -2.63 2.17
S -1.87 -2.78 1.29
C -2.32 -0.18 -1.06
C -1.00 -0.37 -1.07
Br -0.25 -1.57 -2.34
C -0.01 0.27 -0.16
C 0.94 1.22 -0.86
C 1.97 1.80 0.07
F 0.19 2.27 -1.39
H 0.57 -0.50 0.34
H 0.40 -3.11 1.88
H -0.51 -2.05 3.08
H -2.74 0.50 -0.33
H -2.98 -0.68 -1.75
H -0.56 0.83 0.61
H 1.41 0.72 -1.71
H 1.49 2.30 0.91
H 2.62 1.01 0.45
H 2.59 2.53 -0.46

Changing bonds at start, saddle and product (Å; atoms numbered as listed): C1-H10 1.09, 1.50, 3.01; S2-C3 1.81, 2.24, 3.54; C6-H10 3.01, 1.26, 1.09